Easiest reactions found, calculated (electronic energies, gas phase; reactants and products apart; closed-shell steps only; ±0.8 kcal/mol)

Reactant: C/C=C/C=S.C=C=CC(N)S
Product: C[C@H]1C=CSC/C1=C\[C@H](N)S
Reaction energy: -50 kcal/mol
Barrier: 19 kcal/mol

Reactant: C/C=C/C=S.C=C=CC(N)S
Product: C=C1[C@@H](C)C=CS[C@H]1[C@H](N)S
Reaction energy: -50 kcal/mol
Barrier: 22 kcal/mol

Reactant: CCOC(C)=N.N=C1C(=O)N1S
Product: CC(=N)/N=C1\C(=O)N1S.CCO
Reaction energy: +6 kcal/mol
Barrier: 59 kcal/mol

Reactant: CONC/C=C(/C)O
Product: C/C(O)=C/C=N.CO
Reaction energy: -31 kcal/mol
Barrier: 63 kcal/mol

Reactant: CONC/C=C(/C)O
Product: CO[NH2+]C/[C-]=C(/C)O
Reaction energy: +77 kcal/mol
Barrier: 78 kcal/mol

Reactant: CCC(=N)P.O/C=C/C(O)Cl
Product: CC[C@](N)(P)[C@@H](O)/C=C(\O)Cl
Reaction energy: -15 kcal/mol
Barrier: 36 kcal/mol

Reactant: CCC(=N)P.O/C=C/C(O)Cl
Product: CC[C@](N)(P)[C@@H](O)/C=C(/O)Cl
Reaction energy: -15 kcal/mol
Barrier: 38 kcal/mol

Reactant: CCC(=N)P.O/C=C/C(O)Cl
Product: CCC(=N)O/C=C/C(O)Cl.P
Reaction energy: -4 kcal/mol
Barrier: 68 kcal/mol